Easiest reactions found, calculated (gas phase, electronic energies; products in contact)

# CC([OH2+])C=O
  CC(O)C=[OH+]   barrier 0.7 ± 0.2 kcal/mol   ΔE -4.2 ± 0.2 kcal/mol  ([1,4] hydrogen shift)
  CC1C=[O+]1.O   barrier 37.4 ± 0.2 kcal/mol   ΔE +28.0 ± 0.2 kcal/mol  (loss of water)

---

# CC([OH2+])CC(=O)O
  CC1CC(=[OH+])O1.O   barrier 19.5 ± 0.3 kcal/mol   ΔE +11.1 ± 0.3 kcal/mol  (loss of water)

---

# CC([OH2+])C(F)F
  C=CC(F)F.[OH3+]   barrier 30.2 ± 0.4 kcal/mol   ΔE +8.1 ± 0.4 kcal/mol
  CCC([OH2+])(F)F   barrier 35.4 ± 0.4 kcal/mol   ΔE -1.0 ± 0.4 kcal/mol
  C[C@@H](F)[C@H]([OH2+])F   barrier 35.6 ± 0.4 kcal/mol   ΔE +5.9 ± 0.4 kcal/mol
  C[C@@H](F)[C@@H]([OH2+])F   barrier 36.0 ± 0.4 kcal/mol   ΔE +5.3 ± 0.4 kcal/mol
  CC(=[OH+])C(F)F.[H][H]   barrier 67.6 ± 0.4 kcal/mol   ΔE +26.7 ± 0.4 kcal/mol  (loss of hydrogen)
  C/C([OH2+])=C/F.F   barrier 80.1 ± 0.4 kcal/mol   ΔE +12.3 ± 0.4 kcal/mol  (loss of hydrogen fluoride)

---

# CC[OH2+]
  C=C.[OH3+]   barrier 25.4 ± 0.2 kcal/mol   ΔE +14.6 ± 0.2 kcal/mol  (loss of ethylene)
  CC=[OH+].[H][H]   barrier 62.9 ± 0.2 kcal/mol   ΔE +23.3 ± 0.2 kcal/mol  (loss of hydrogen)
  C1C[OH+]1.[H][H]   barrier 79.4 ± 0.2 kcal/mol   ΔE +50.8 ± 0.2 kcal/mol  (loss of hydrogen)